Computed reactions and barriers (electronic energies, gas phase; relative to separate molecules; ±1.7 kJ/mol)

reactant: O=C(O)/[CH:1]=C/C=[CH2:2].O[CH:4]=[CH2:3]
product: O=C(O)[C@H:1]1C=C[CH2:2][CH2:3][C@@H:4]1O
bonds: formed C1–C4, C2–C3
barrier: 101 kJ/mol
reaction energy: -172 kJ/mol

reactant: C(=[CH2:3])[OH:4].C=C/[CH:2]=[CH:1]/C(=O)O
product: C=C[CH:2]([CH2:1]C(=O)O)[CH2:3]C=[O:4]
bonds: broken O4–H5; formed C1–H5, C2–C3
barrier: 114 kJ/mol
reaction energy: -106 kJ/mol

reactant: C(=[CH2:3])[OH:4].O=C(O)/C=C/[CH:1]=[CH2:2]
product: O=C(O)/C=C/[CH:1]([CH3:2])[CH2:3]C=[O:4]
bonds: broken O4–H5; formed C1–C3, C2–H5
barrier: 124 kJ/mol
reaction energy: -122 kJ/mol

reactant: C=[CH:1]/C=[CH:2]/C(=O)O.O[CH:4]=[CH2:3]
product: C=[C:1]=C[CH:2](C(=O)O)[CH2:3][CH2:4]O
bonds: broken C1–H5; formed C2–C3, H5–C4
barrier: 205 kJ/mol
reaction energy: -11 kJ/mol

reactant: C=C/[CH:1]=[CH:2]/C(=O)O.C=C[OH:3]
product: C=C[CH:1]([CH2:2]C(=O)O)[O:3]C=C
bonds: broken O3–H4; formed C1–O3, C2–H4
barrier: 208 kJ/mol
reaction energy: -41 kJ/mol

reactant: C=C[OH:3].O=C(O)/[CH:2]=C/C=[CH2:1]
product: C=C[O:3][CH2:1]/C=C/[CH2:2]C(=O)O
bonds: broken O3–H4; formed C1–O3, C2–H4
barrier: 287 kJ/mol
reaction energy: -39 kJ/mol